Calculated reactions and barriers (gas phase, electronic energies; closed-shell steps only)

CC[C@@H:1]1[S:2][C@H:3]1C#N → CC/[CH:1]=[C:3](/C#N)[SH:2] (rearrangement): broken C1-S2, C3-H4; formed S2-H4; reaction energy 1.1 ± 0.5 kcal/mol; barrier 60.3 ± 2.1 kcal/mol